Calculated reactions (gas phase, electronic energies; reactants and products apart; closed-shell steps only)

O=C(O)S[CH:2]=[NH:1].O[C:4](F)=C=[NH:3]>>O=C(O)S[C@@H:2]([NH2:1])[C@@:4](O)(F)C#[N:3]
broken N3–H5; formed N1–H5, C2–C4
Ea = 8 ± 1 kcal/mol   ΔE -56 ± 1 kcal/mol

* * *

C=CC[C:2]1=[CH:1]C(=O)C=CC1=O.CC(C=[CH2:4])=[CH2:3]>>C=CC[C@@:2]12C(=O)C=CC(=O)[C@@H:1]1[CH2:4]C=C(C)[CH2:3]2
formed C1–C4, C2–C3
Ea = 17 ± 1 kcal/mol   ΔE -37 ± 1 kcal/mol

* * *

O/[CH:3]=[CH:2]/NCC[NH2:1]>>O[CH2:3][CH:2]1NCC[NH:1]1
broken N1–H4; formed N1–C2, C3–H4
Ea = 62 ± 1 kcal/mol   ΔE -13 ± 1 kcal/mol

NCC[NH:1]/C=[CH:2]/O>>NCC/[N:1]=C/[CH2:2]O
broken N1–H3; formed C2–H3
Ea = 63 ± 1 kcal/mol   ΔE -8 ± 1 kcal/mol

NCCN/[CH:1]=[CH:2]/[OH:3]>>NCCN[C:1]#[CH:2].[OH2:3]
broken C1–H4, C2–O3; formed O3–H4
Ea = 76 ± 1 kcal/mol   ΔE 26 ± 1 kcal/mol

* * *

NOC1=CC[CH:1]([Cl:2])[CH2:3]1>>NOC1=CC[CH:1]=[CH:3]1.[ClH:2]
broken C1–Cl2, C3–H4; formed Cl2–H4
Ea = 55 ± 1 kcal/mol   ΔE 16 ± 1 kcal/mol

NOC1=C[CH2:1][CH:2]([Cl:3])C1>>NOC1=C[CH:1]=[CH:2]C1.[ClH:3]
broken C1–H4, C2–Cl3; formed Cl3–H4
Ea = 57 ± 1 kcal/mol   ΔE 16 ± 1 kcal/mol

* * *

BrNC(C[C:3]#[N:4])C(=[O:1])[OH:2]>>BrNC1C[C:3](=[NH:4])[O:1]C1=[O:2]
broken O2–H5; formed O1–C3, N4–H5
Ea = 57 ± 1 kcal/mol   ΔE 1 ± 1 kcal/mol

N#CCC([NH:1]Br)[C:2](O)=[O:3]>>N#CCC1[N:1](Br)[C:2]1(O)[OH:3]
broken N1–H4; formed N1–C2, O3–H4
Ea = 58 ± 1 kcal/mol   ΔE 33 ± 1 kcal/mol

N#CC[CH:2]([NH:1][Br:4])[C:3](=O)O>>N#CC/[CH:2]=[N:1]\[C:3](=O)O.[BrH:4]
broken N1–Br4, N1–H5, C2–C3; formed N1–C3, Br4–H5
Ea = 61 ± 1 kcal/mol   ΔE -4 ± 1 kcal/mol

N#CC[CH:1](NBr)C(O)=[O:2]>>N#CC[C:1](NBr)=C(O)[OH:2]
broken C1–H3; formed O2–H3
Ea = 76 ± 1 kcal/mol   ΔE 15 ± 1 kcal/mol

N#CC[CH:1](NBr)[C:2](=O)[OH:3]>>N#CC[CH2:1]NBr.O=[C:2]=[O:3]
broken C1–C2, O3–H4; formed C1–H4
Ea = 81 ± 1 kcal/mol   ΔE -8 ± 1 kcal/mol

* * *

CCC1N[C:3]1=[O:4].F/C([SH:1])=[C:2](/S)Br>>CC[C@@H]1N[C@:3]1([C@@:2](S)(Br)C(F)=[S:1])[OH:4]
broken S1–H5; formed C2–C3, H5–O4
Ea = 13 ± 1 kcal/mol   ΔE -27 ± 1 kcal/mol

* * *

O=C1C(C(F)(F)F)=CC(=O)[CH:2]=[CH:1]1.c1c[cH:4]cn[cH:3]1>>O=C1C(C(F)(F)F)=CC(=O)[C@H:2]2[C@@H:1]1[C@H:4]1C=C[C@@H:3]2N=C1
formed C1–C4, C2–C3
Ea = 24 ± 1 kcal/mol   ΔE -1 ± 1 kcal/mol

O=C1C(C(F)(F)F)=CC(=O)[CH:2]=[CH:1]1.c1c[cH:4]nc[cH:3]1>>O=C1C(C(F)(F)F)=CC(=O)[C@H:2]2[C@@H:1]1[C@@H:4]1C=C[C@H:3]2C=N1
formed C1–C4, C2–C3
Ea = 25 ± 1 kcal/mol   ΔE -1 ± 1 kcal/mol

* * *

C=C1CC=C([OH:1])C1N=[S:2]>>C=C1CC=C([O-:1])C1N=[SH+:2]
broken O1–H3; formed S2–H3
Ea = 26 ± 2 kcal/mol   ΔE 21 ± 2 kcal/mol

C=C1C[CH:1]=C([OH:2])C1[N:3]=[S:4]>>C=C1C[C@H:1]2C(=[O:2])[C@@H]1[N:3]2[SH:4]
broken O2–H5; formed C1–N3, S4–H5
Ea = 29 ± 2 kcal/mol   ΔE 0 ± 2 kcal/mol

C=C1CC=C(O)[CH:1]1[N:2]=S>>C=C1CC=C(O)/[C:1]1=[NH+:2]/[S-]
broken C1–H3; formed N2–H3
Ea = 33 ± 2 kcal/mol   ΔE -26 ± 2 kcal/mol

OC1=CC[C:2](=[CH2:1])[CH:3]1N=[S:4]>>OC(=C/C[C:2]#[CH:1])/[CH:3]=N/[SH:4]
broken C1–H5, C2–C3; formed S4–H5
Ea = 47 ± 2 kcal/mol   ΔE 9 ± 2 kcal/mol